Isomers by computed energy, kcal/mol (gas phase, no zero-point energy; best shapes found; ±0.4 kcal/mol)

| isomer | energy |
|---|---|
| C=C(C)C(C)(C)OC(C)=O | 0.0 |
| C=C1COC(C)OC1(C)C | 16.8 |
| C=C1CO[C@@H](C)O[C@H](C)C1 | 18.8 |
| C[C@@H]1OC[C@]2(C)C[C@]2(C)O1 | 23.2 |
| C=COC(C)(C)C(=C)CO | 36.8 |
| CC1(C)O[C@@H]2CC[C@@H]1CO2 | 131.9 |

| isomer | energy |
|---|---|
| N/C=C1\NC=CC(N)\C1=C/F | 0.0 |
| N=C[C@@H]1NC=C[C@@H](N)/C1=C\F | 5.8 |
| N=C[C@@H]1[C@H](N)C(=C=CN)[C@H]1F | 35.7 |